Calculated start, saddle point and product (electronic energies, gas phase; ±1.3 kJ/mol)

C[C@H]1O[C@@H]2CC(=O)[C@H]12 → C=COC(C)C=C=O

16
reactant, positions in Å
C 1.73 -0.27 1.45
C 0.91 0.28 0.32
O 0.92 -0.62 -0.82
C -0.49 -0.89 -0.70
C -1.32 0.02 -1.62
C -1.39 1.03 -0.46
O -1.89 2.11 -0.34
C -0.62 0.12 0.48
H 1.67 0.40 2.32
H 1.38 -1.26 1.74
H 2.78 -0.35 1.15
H 1.24 1.28 0.03
H -0.72 -1.95 -0.65
H -0.84 0.35 -2.54
H -2.32 -0.38 -1.83
H -1.01 -0.08 1.47

16
transition state, 110 kJ/mol above the reactant
C -2.03 0.14 -0.97
C -0.71 0.48 -0.33
O -0.84 0.11 1.06
C 0.31 -0.52 1.36
C 1.59 0.17 1.13
C 1.75 -0.23 -0.36
O 2.80 -0.58 -0.86
C 0.43 -0.32 -0.90
H -2.01 0.43 -2.02
H -2.84 0.67 -0.47
H -2.21 -0.93 -0.91
H -0.52 1.56 -0.39
H 0.21 -1.34 2.06
H 1.51 1.25 1.26
H 2.41 -0.23 1.72
H 0.33 -0.64 -1.94

16
product, -6 kJ/mol relative to the reactant
C -1.86 0.43 -1.04
C -0.51 0.21 -0.39
O -0.79 -0.42 0.86
C 0.18 -0.39 1.81
C 1.37 0.22 1.78
C 1.65 -0.36 -1.45
O 2.76 -0.09 -1.63
C 0.38 -0.64 -1.25
H -1.73 0.94 -2.00
H -2.49 1.03 -0.40
H -2.34 -0.53 -1.22
H -0.03 1.18 -0.20
H -0.14 -0.95 2.68
H 1.74 0.79 0.94
H 2.00 0.15 2.65
H -0.01 -1.55 -1.70

Bond lengths, start to saddle to product (Å; atoms in order): C4–C8 1.56, 2.27, 3.08; C5–C6 1.53, 1.54, 3.29